Calculated reactions, lowest barriers found (gas phase, electronic energies; reactants and products apart; machine-learned potential)

COC(=O)C(=O)N(O)C=C=S

| product | barrier (kcal/mol) | reaction energy (kcal/mol) | kind |
|---|---|---|---|
| COC1(O)OC(=S)C=NC1=O | 39.5 ± 0.8 | -41.7 ± 0.8 |  |
| COC(=O)C(=O)[N+](=O)/C=C/[S-] | 39.7 ± 2.2 | 0.2 ± 0.8 | [1,4] hydrogen shift |
| CO.O=C1ON(C=C=S)C1=O | 49.8 ± 0.8 | 35.8 ± 0.8 | loss of methanol |

* * *

ClC1(N2CN2)CC=CO1

| product | barrier (kcal/mol) | reaction energy (kcal/mol) | kind |
|---|---|---|---|
| Cl.c1coc(N2CN2)c1 | 43.2 ± 0.6 | 5.4 ± 0.6 | loss of hydrogen chloride |
| [CH2-]/[NH+]=N/C1(Cl)CC=CO1 | 45.0 ± 0.6 | 0.0 ± 0.6 | ring opening |
| [CH2-]/[NH+]=N\C1(Cl)CC=CO1 | 51.6 ± 0.6 | 1.0 ± 0.6 | ring opening |
| O=CCC/C(Cl)=[N+]1/C[N-]1 | 54.4 ± 0.7 | 24.0 ± 0.6 |  |
| ClNC/N=C1/CC=CO1 | 56.8 ± 2.1 | -13.2 ± 0.6 |  |

* * *

CC(C)/N=C/S.CCCC#CBr

| product | barrier (kcal/mol) | reaction energy (kcal/mol) | kind |
|---|---|---|---|
| CCC=C=C(Br)C(S)NC(C)C | 33.0 ± 0.8 | -21.8 ± 0.8 | addition |
| CCC/C(=C\Br)S/C=N/C(C)C | 45.0 ± 2.2 | -42.1 ± 0.8 | addition |

* * *

OC1(F)C=CNC1

| product | barrier (kcal/mol) | reaction energy (kcal/mol) | kind |
|---|---|---|---|
| F.O=C1C=CNC1 | 27.8 ± 0.5 | 0.0 ± 0.5 | loss of hydrogen fluoride |
| F.Oc1cc[nH]c1 | 38.6 ± 0.5 | 0.0 ± 0.5 | loss of hydrogen fluoride |
| [O-]C1(F)CC=[NH+]C1 | 51.7 ± 0.5 | 29.3 ± 0.5 | [1,3] hydrogen shift |
| Fc1cc[nH]c1.O | 62.4 ± 0.5 | 2.4 ± 0.5 | loss of water |
| FC1=CC=NC1.O | 65.2 ± 0.5 | 14.5 ± 0.5 | loss of water |

* * *

CC(=C=C(C)CC=N)CN

| product | barrier (kcal/mol) | reaction energy (kcal/mol) | kind |
|---|---|---|---|
| C=CNC(C)(C#CC)CN | 38.6 ± 0.7 | 6.2 ± 0.7 | [3,3] sigmatropic shift |
| C=C1CC(N)/C1=C(\C)CN | 64.7 ± 2.1 | -2.5 ± 0.7 |  |
| CC1=C(C(C)CN)N=CC1 | 74.5 ± 0.7 | -31.3 ± 0.7 |  |
| C/C(=C\C1(C)CC=N1)CN | 79.9 ± 0.7 | -1.9 ± 0.7 |  |

* * *

C[C@]12C[C@H]1OC(=S)O2

| product | barrier (kcal/mol) | reaction energy (kcal/mol) | kind |
|---|---|---|---|
| C=CC(C)=O.O=C=S | 44.7 ± 0.6 | -25.1 ± 0.6 |  |
| Cc1oc(=S)oc1C | 65.8 ± 0.6 | -20.1 ± 0.6 |  |
| CC1=CC1OC(=O)S | 67.6 ± 0.6 | 15.7 ± 0.6 |  |
| C=C1OC(=S)OC1C | 69.1 ± 0.6 | -13.0 ± 0.6 |  |
| CC1(OC(=O)S)C=C1 | 70.7 ± 0.6 | 18.1 ± 0.6 |  |